[2,3] sigmatropic shift: 4 computed examples (gas phase, no zero-point energy; closed-shell steps only; ±3 kJ/mol)

(reaction energy, barrier; kJ/mol)
CC(=S)N1CCPO1 | CC1=NCC[PH](=O)S1 | -236 | 83
Nc1ccnc([N+](=O)[O-])n1 | NC1(ON=O)C=CN=C=N1 | 257 | 364
Cc1ccnc([N+](=O)[O-])n1 | CC1(ON=O)C=CN=C=N1 | 229 | 367
O=[N+]([O-])c1ccncn1 | O=NOC1C=C=NC=N1 | 265 | 551